Isomers, calculated energies in eV (gas phase, no zero-point energy; best shapes found; machine-learned potential)

C/C(=C/CBr)C(=N)S < C/C=C(\C)C(=S)NBr ≈ C/C=C(/C)C(=S)NBr < C=C/C(C)=C(\S)NBr < CC1=CCC1(S)NBr < C=C/C(C)=C(\[S-])[NH2+]Br
0.00, 0.68 ± 0.02, 0.68 ± 0.02, 1.16 ± 0.02, 1.47 ± 0.02, 2.18 ± 0.09

---

C=NCC(=C)CC(=O)Br < C=NCC(=C)/C=C(/O)Br < C=C=CC(O)(Br)CN=C
0.00, 0.87 ± 0.03, 1.13 ± 0.03

---

OC1(F)CCCCO1 < CC/C=C/C(O)(O)F < OC(O)(F)CC1CC1
0.00, 0.61 ± 0.02, 0.77 ± 0.02

---

C[C@H]1N=CC[C@H]1N < C/C=N/CCC=N < C/C=N\C(C)C=N < C=CNC(C)C=N < CC/N=C\CC=N
0.00, 0.60 ± 0.02, 0.63 ± 0.02, 0.75 ± 0.02, 0.80 ± 0.02

---

CCC=C=O < CC1CC1=O < CC1(O)C=C1 < CC1C=C1O < C/C=C\[C]O
0.00, 0.82 ± 0.01, 1.62 ± 0.01, 1.78 ± 0.01, 2.16 ± 0.01

---

C=C1C(=N)PC=C1C < CC1=C2CNC2=PC1 < CC1=C2CN=C2PC1 < CC1=C2CNC2P=C1 < CC1=CPC2=C1CN2
0.00, 0.91 ± 0.02, 1.24 ± 0.02, 1.28 ± 0.03, 1.37 ± 0.02

---

FCC1=NNC=NC1 < FCC1=[NH+][N-]C=NC1 < FCC12CN1CN=N2 < FCC1=CN=C[NH2+][N-]1
0.00, 0.87 ± 0.02, 1.19 ± 0.02, 1.65 ± 0.02

---

C=C(Cl)C1(OC)SC1=C < C#C[C@]1(OC)S[C@]1(C)Cl < C#CC(S)(OC)C(=C)Cl
0.00, 0.34 ± 0.03, 0.72 ± 0.03

---

CC/N=C\C(=O)F < C/C=N/C=C(\O)F < CCN=C=C(O)F
0.00, 0.36 ± 0.02, 1.65 ± 0.02

---

CNC/C=C/N=C/N < CNC/C=C/NC=N < C=C/C=N/C(N)NC < CN1CC1C/N=C/N < CNCC/C=N\[C]N
0.00, 0.04 ± 0.02, 0.22 ± 0.02, 0.51 ± 0.02, 1.17 ± 0.02